[R]C=C with aniline (addition): computed barriers against R (electronic energies, gas phase; relative to separate molecules; lowest routes found; from a machine-learned potential, ±0.8 kcal/mol)

R = trifluoromethyl: C=CC(F)(F)F.Nc1ccccc1 → N=C1C=CC=CC1CCC(F)(F)F

R,barrier / kcal/mol,reaction energy / kcal/mol
H,43.7,+0.8
methylthio,41.5,+4.4
silyl,41.1,+2.5
fluoromethyl,40.8,+1.8
trimethylsilyl,42.2,+2.2
cyano,34.3,+2.1
trifluoromethyl,35.9,-1.5